Lowest calculated barriers found (electronic energies, gas phase; reactants and products apart; closed-shell steps only)

Start: BrC1=NOCC1.N/C=C1\OC1F
- [NH2+]=C[C@]1([C@@]2(Br)CCO[N-]2)O[C@@H]1F: Ea = 89 ± 4 kJ/mol, reaction energy 56 ± 9 kJ/mol
- N[C@H]1C([O-])=C(F)[O+]2CC[C@]1(Br)N2: Ea = 254 ± 4 kJ/mol, reaction energy 47 ± 4 kJ/mol

* * *

Start: C#CB1COCN1
- C#C[BH-](C=O)[NH+]=C: Ea = 179 ± 2 kJ/mol, reaction energy 114 ± 2 kJ/mol
- C#C[BH-]1COC=[NH+]1: Ea = 258 ± 2 kJ/mol, reaction energy 50 ± 2 kJ/mol
- C#CB(CO)N=C: Ea = 321 ± 2 kJ/mol, reaction energy 79 ± 2 kJ/mol
- C#CB=NCOC: Ea = 363 ± 2 kJ/mol, reaction energy 103 ± 2 kJ/mol
- C#CB1COC=N1.[H][H]: Ea = 381 ± 2 kJ/mol, reaction energy 132 ± 2 kJ/mol

* * *

Start: C=C[C@H](C)[C@@]1(F)CNC1=O
- C=CC(C)C(=C)F.N=C=O: Ea = 235 ± 3 kJ/mol, reaction energy 31 ± 3 kJ/mol
- C[C@H]1[C@H](C)OC2=NC[C@@]21F: Ea = 262 ± 3 kJ/mol, reaction energy 96 ± 3 kJ/mol
- C=C/C(C)=C1\CNC1=O.F: Ea = 273 ± 3 kJ/mol, reaction energy 30 ± 3 kJ/mol
- C/C=C/C.O=C1NC=C1F: Ea = 283 ± 3 kJ/mol, reaction energy 187 ± 3 kJ/mol
- C[C@H]1[C@H](C)[C@@]2(F)CN1C2=O: Ea = 313 ± 3 kJ/mol, reaction energy 50 ± 3 kJ/mol
- C=C[C@H](C)[C@@]1(F)CN1C=O: Ea = 390 ± 3 kJ/mol, reaction energy 77 ± 3 kJ/mol

* * *

Start: O=C[C@]1(Br)[C@H]2C[C@H]21
- O=CC1=CCC1Br: Ea = 145 ± 2 kJ/mol, reaction energy -71 ± 2 kJ/mol
- C=C/C=C(\Br)C=O: Ea = 179 ± 9 kJ/mol, reaction energy -114 ± 2 kJ/mol
- C=C/C=C(/Br)C=O: Ea = 263 ± 2 kJ/mol, reaction energy -103 ± 2 kJ/mol

* * *

Start: O=C=C1O[C@H]2N[C@@H]2CS1
- N=C1COC(=C=O)SC1: Ea = 115 ± 3 kJ/mol, reaction energy -205 ± 3 kJ/mol
- N=CC1CSC1=O.[C-]#[O+]: Ea = 121 ± 3 kJ/mol, reaction energy -317 ± 3 kJ/mol
- O=C=C1OC=NCCS1: Ea = 221 ± 3 kJ/mol, reaction energy -210 ± 3 kJ/mol

* * *

Start: NC=C=C1CC(N)(S)C1
- NC=C=C1CC([NH3+])([S-])C1: Ea = 137 ± 3 kJ/mol, reaction energy 89 ± 3 kJ/mol
- N=C1CC(=C=CN)C1.S: Ea = 177 ± 3 kJ/mol, reaction energy 69 ± 3 kJ/mol
- C=C(/C=C/N)CC(N)=S: Ea = 177 ± 3 kJ/mol, reaction energy -183 ± 3 kJ/mol
- CC(=C=CN)CC(N)=S: Ea = 236 ± 3 kJ/mol, reaction energy -107 ± 3 kJ/mol
- CC(N)(S)CC#CC=N: Ea = 244 ± 3 kJ/mol, reaction energy -40 ± 3 kJ/mol
- N[C@H]1C#CC[C@](N)(S)C1: Ea = 305 ± 3 kJ/mol, reaction energy 63 ± 3 kJ/mol
- CC(=C=CN)CC(=N)S: Ea = 376 ± 3 kJ/mol, reaction energy -61 ± 3 kJ/mol

* * *

Start: CNP12=CC1(N=O)N2
- CN/P=C/C(=N)N=O: Ea = 68 ± 2 kJ/mol, reaction energy 11 ± 9 kJ/mol
- CNP12=[NH+]C13[N-]OC32: Ea = 204 ± 9 kJ/mol, reaction energy 72 ± 2 kJ/mol
- C=N.O=NC1C=PN1: Ea = 234 ± 2 kJ/mol, reaction energy 156 ± 2 kJ/mol

* * *

Start: S=C1CCC2=C1C(Br)=[O+][BH2-]O2
- S=C1CCC2OBOC(Br)=C12: Ea = 118 ± 3 kJ/mol, reaction energy -93 ± 3 kJ/mol

* * *

Start: CC1=CCCC=C1
- CC1=CC=CCC1: Ea = 191 ± 1 kJ/mol, reaction energy -3 ± 1 kJ/mol
- CC1=C[C@H]2C[C@H]2C1: Ea = 275 ± 1 kJ/mol, reaction energy 47 ± 1 kJ/mol
- C[C@H]1[C@@H]2C=CC[C@H]12: Ea = 326 ± 2 kJ/mol, reaction energy 54 ± 1 kJ/mol
- C[C@]12C=CC[C@H]1C2: Ea = 327 ± 2 kJ/mol, reaction energy 51 ± 1 kJ/mol

* * *

Start: CN[C@]1(NCN)C[C@@H](C)N1
- C/N=C(/CC(C)N)NCN: Ea = 177 ± 3 kJ/mol, reaction energy -57 ± 3 kJ/mol
- CN/C(CC(C)N)=N/CN: Ea = 192 ± 3 kJ/mol, reaction energy -63 ± 3 kJ/mol
- C/N=C(\CC(C)N)NCN: Ea = 198 ± 3 kJ/mol, reaction energy -67 ± 3 kJ/mol
- C=CC.CNC(=N)NCN: Ea = 220 ± 3 kJ/mol, reaction energy -6 ± 3 kJ/mol
- C=N.CN[C@]1(N)C[C@@H](C)N1: Ea = 250 ± 3 kJ/mol, reaction energy 77 ± 3 kJ/mol
- C=CCC(N)(NC)NCN: Ea = 322 ± 3 kJ/mol, reaction energy -5 ± 3 kJ/mol
- C.CNC1(NCN)CC=N1: Ea = 389 ± 9 kJ/mol, reaction energy 88 ± 3 kJ/mol

* * *

Start: N#CC(O)N=C=C=CC(=N)O
- N#C/C=C/C(=N)O.N#CC=O: Ea = 89 ± 3 kJ/mol, reaction energy -93 ± 3 kJ/mol
- N#C/C=C\C(=N)O.N#CC=O: Ea = 91 ± 3 kJ/mol, reaction energy -86 ± 3 kJ/mol
- N#CC(O)N=C=C=CC(N)=O: Ea = 172 ± 3 kJ/mol, reaction energy -52 ± 3 kJ/mol
- N#CC=O.N=C=C=CC(=N)O: Ea = 213 ± 3 kJ/mol, reaction energy 71 ± 3 kJ/mol
- N#CC(O)=[N+]=C=C/C=C(/[NH-])O: Ea = 213 ± 4 kJ/mol, reaction energy 22 ± 3 kJ/mol
- N=C(O)C=C=C=NC=O.[C-]#[NH+]: Ea = 241 ± 3 kJ/mol, reaction energy 116 ± 3 kJ/mol

* * *

Start: NCC1N=CCN1
- C1=NCCN1.C=N: Ea = 233 ± 2 kJ/mol, reaction energy 85 ± 2 kJ/mol
- N=CC/N=C\CN: Ea = 286 ± 2 kJ/mol, reaction energy 78 ± 2 kJ/mol
- C=C1N=CCN1.N: Ea = 297 ± 2 kJ/mol, reaction energy 44 ± 2 kJ/mol
- C1N[C@H]2CN[C@@H]1N2: Ea = 297 ± 2 kJ/mol, reaction energy 19 ± 2 kJ/mol
- N/C=C/N=C\CN: Ea = 311 ± 2 kJ/mol, reaction energy 62 ± 2 kJ/mol
- CNC1CNC=N1: Ea = 349 ± 2 kJ/mol, reaction energy 0 ± 2 kJ/mol
- C=NC(CN)N=C: Ea = 365 ± 9 kJ/mol, reaction energy 90 ± 2 kJ/mol